Isomers, calculated energies in kJ/mol (gas phase, no zero-point energy; best shapes found; ±2 kJ/mol)

C[C@H](F)N(C)[C@@H]1ONC1=O  0
CN1[C@H](F)C[C@@]1(C=O)ON  38
CC(F)N(C)C(=C=O)ON  79

C1=CCNCCN=1  0
C1=C2NC2CNC1  55
[C-]1=CCNCC=[NH+]1  124

CC(=N)/C=N\C=N  0
CC1=NNCN=C1  13
CC1=CN=CNN1  39
C=C1C=NCNN1  56
C=NNC(=C)C=N  76
CC12C=NCN1N2  81
C=C1[CH-]N=CN[NH2+]1  280

CCSC1=CCOC1Cl  0
CCS/C(=C/Cl)CC=O  16
CCS/C(=C/Cl)C1CO1  103

O=C1CC=CC1Br  0
C=C/C=C/C(=O)Br  27
C=C/C=C\C(=O)Br  34
O=C(Br)C1C=CC1  81
O=C=CC/C=C\Br  98
O[C@@]1(Br)[C@H]2C=C[C@H]21  249

COC(=O)/C=C/C(C)=N  0
COC1(O)C=CC(C)=N1  47
COC(O)=C=CC(C)=N  184

NC(=S)C1=NCC1  0
N=NCCC#CS  212
NN1CCC1=C=S  221
[NH2+]=NCCC#C[S-]  303

[O-]PC1=CC=[S+]C1  0
S=C[C@H]1[C@H]2COP12  77
S/C=C\C1=[PH]2OC12  81
S=C/C=C1\COP1  94
SC=C=C1COP1  160

CC(=N)CC(C)=O  0
C=C(O)CC(C)=N  38
C=C1CC(C)(N)O1  75

Cc1noc(C=S)c1S  0
CC(=N)C(=[SH+])C([O-])=C=S  111
CC1=C(S)C(=C=S)ON1  182